Computed reactions, easiest found (gas phase, no zero-point energy; relative to separate molecules; from a machine-learned potential, ±0.8 kcal/mol)

C=C=C(C)P/C(N)=C\C

| product | reaction energy (kcal/mol) | barrier (kcal/mol) | kind |
|---|---|---|---|
| CC#CCC(C)C(N)=P | -4.3 | 26.8 | [3,3] sigmatropic shift |

CS/C(C)=N\O.N#CSCC=O

| product | reaction energy (kcal/mol) | barrier (kcal/mol) | kind |
|---|---|---|---|
| CS[C@@](C)(N=O)[C@H](O)CSC#N | +0.3 | 33.7 | addition |
| CSC(C)(N=O)C(=N)SCC=O | +2.2 | 40.9 | addition |
| CS/C(C)=N\OC(=N)SCC=O | -15.3 | 46.1 | addition |
| CSC(C)(N=O)/N=C/SCC=O | +9.2 | 48.1 | addition |